Isomers by computed energy, kJ/mol (gas phase, no zero-point energy; best shapes found; ±3 kJ/mol)

isomer,energy
NS[C@H]1CCOC[C@@H]1N,0
NSC[C@H]1COC[C@@H]1N,27
C=C(N)C(CCO)SN,34
C=C[C@H](SN)[C@@H](N)CO,51
N=CCOCCCSN,84